Easiest computed reactions found for OC[SiH3], by partner (gas phase, electronic energies; reactants and products apart; closed-shell steps only; machine-learned potential)

| partner | products | barrier (kJ/mol) | reaction energy (kJ/mol) |
|---|---|---|---|
| hydrogen bromide | OC[SiH2]Br.[H][H] | 117 ± 1 | -86 ± 1 |
| cyclopentadiene | OC[SiH2]C1C=CCC1 | 117 ± 3 | -109 ± 2 |
| dimethylamine | CN(C)[SiH2]CO.[H][H] | 124 ± 2 | -40 ± 2 |
| 2-methoxybutadiene | C/C=C(\C[SiH2]CO)OC | 126 ± 3 | -127 ± 3 |
| hydrogen chloride | OC[SiH2]Cl.[H][H] | 137 ± 1 | -86 ± 1 |
| hydroxylamine | NCO.O[SiH3] | 177 ± 1 | -299 ± 1 |